Calculated reaction path (electronic energies, gas phase; ±0.6 kcal/mol)

COC/C=N/NCF → C=N/N=C/COC.F (loss of hydrogen fluoride)

17
reactant, positions in Å
C -1.419 2.024 2.376
O -1.327 1.411 1.111
C -0.341 0.401 1.100
C -0.350 -0.231 -0.248
N 0.743 -0.414 -0.875
N 0.654 -0.972 -2.132
C 1.798 -1.694 -2.513
F 1.928 -2.901 -1.817
H -2.208 2.768 2.317
H -0.479 2.515 2.645
H -1.668 1.293 3.151
H 0.653 0.808 1.305
H -0.571 -0.347 1.869
H -1.318 -0.519 -0.665
H -0.219 -1.452 -2.319
H 1.729 -1.951 -3.566
H 2.682 -1.104 -2.295

17
transition state, 47.1 kcal/mol above the reactant
C -1.418 2.066 2.361
O -1.270 1.423 1.112
C -0.232 0.474 1.145
C -0.212 -0.208 -0.177
N 0.892 -0.331 -0.805
N 0.779 -1.016 -1.996
C 1.832 -1.467 -2.586
F 0.674 -3.311 -2.452
H -2.219 2.791 2.253
H -0.499 2.583 2.647
H -1.680 1.348 3.142
H 0.739 0.938 1.335
H -0.419 -0.271 1.931
H -1.152 -0.595 -0.568
H -0.038 -1.611 -2.217
H 1.719 -1.976 -3.523
H 2.791 -1.207 -2.161

17
product, +0.5 kcal/mol relative to the reactant
C -1.338 1.981 2.315
O -1.153 1.300 1.093
C -0.084 0.390 1.169
C -0.021 -0.340 -0.128
N 1.101 -0.465 -0.724
N 0.976 -1.216 -1.912
C 2.056 -1.241 -2.585
F -1.274 -2.505 -2.439
H -2.163 2.671 2.177
H -0.441 2.539 2.593
H -1.583 1.281 3.120
H 0.866 0.896 1.360
H -0.259 -0.335 1.977
H -0.942 -0.757 -0.530
H -0.456 -2.051 -2.291
H 2.059 -1.790 -3.515
H 2.945 -0.725 -2.238

Bond lengths, start to saddle to product (Å; atoms in order): N6-H15 1.01, 1.03, 1.70; C7-F8 1.40, 2.18, 3.57; F8-H15 2.64, 1.86, 0.95